Calculated relative energies of isomers, kcal/mol (gas phase, electronic energies; best shapes found)

Cc1ccccc1  0.0
C=C1C=CCC=C1  28.1 ± 0.3
C=C1C=CC=CC1  32.1 ± 0.3
C1=C[C@H]2C[C@H]2C=C1  38.2 ± 0.3
C=C=C/C=C\C=C  65.3 ± 0.3
C[C@@]12[C@H]3[C@@H]1C=C[C@H]32  73.0 ± 0.3
CC1=C[C@H]2[C@H]3[C@@H]1[C@@H]23  73.5 ± 0.3
CC1=C=CC=CC1  75.8 ± 0.3

O=C1CCC(=O)COC1  0.0
O=C1COCC2(CO2)C1  22.0 ± 0.4
C=C1COCC(=O)CO1  22.6 ± 0.4
C=C1COC=C(CO)O1  25.9 ± 0.4
C=C(C)OC1(C=O)CO1  36.6 ± 0.4
C=C1COCC2(CO2)O1  38.6 ± 0.4
CC(=O)CO/C=C1\CO1  50.8 ± 0.4
CC(=O)CO/C=C1/CO1  51.1 ± 0.4

ClC1CNCCN1  0.0
C[C@H]1NC[C@H](Cl)N1  0.1 ± 0.5
ClCC1NCCN1  6.1 ± 0.5
Cl[C-]1C[NH2+]CCN1  72.3 ± 0.5
ClC1[CH-]NCC[NH2+]1  76.0 ± 0.5

CC[C@H](C)BSC[C@H](C)[SiH3]  0.0
CCC1(C)[BH2-][S+]1CC(C)[SiH3]  20.7 ± 0.7
C=C([BH2-][SH+]CC(C)[SiH3])CC  36.7 ± 0.7

C=CC(=N)C(C)(C)O  0.0
C=NC(=C)C(C)(C)O  6.7 ± 0.6
CC(C)(O)C1=CCN1  17.9 ± 0.6

C=C1C=N[C@H]([Si@@H](C)CC)C1=O  0.0
C=C1C=N[C@]2([Si@H](C)CC)O[C@H]12  28.6 ± 0.8
C=C1C=N[C@]1(C=O)[Si@@H](C)CC  32.8 ± 0.8
C=C=C/N=C(\C=O)[SiH](C)CC  44.9 ± 0.8